Easiest reactions found, calculated (gas phase, no zero-point energy; products apart; machine-learned potential, ±2 kJ/mol)

Start: CSCC(=O)CCN

| product | reaction energy (kJ/mol) | barrier (kJ/mol) | kind |
|---|---|---|---|
| CSC/C(O)=C/CN | 31 | 209 |  |
| C=C(O)CCN.C=S | 158 | 213 |  |
| CSCC1(O)CCN1 | 63 | 220 |  |
| CSC.O=C1CCN1 | 61 | 370 |  |
| CSC.NCC=C=O | 128 | 373 |  |
| C=N.CSCC(C)=O | 94 | 438 |  |